Retro-[4+2] cycloaddition: 6 computed examples (gas phase, electronic energies; products apart; machine-learned potential, ±0.7 kcal/mol)

reaction energy, barrier in kcal/mol
C[C@@]12CN[C@@H](C=N1)OC2 → C=O.CC1=NC=CNC1: 22, 40
FC1=C(Br)OCCC1 → C=C.C=C(F)C(=O)Br: 20, 46
CC1C=C=CN(C#CCl)O1 → C#C/C=N/C#CCl.CC=O: -43, 4
ClCC1C=COCN1 → C=N.O=C/C=C/CCl: 24, 38
CCc1c(O)on(C)on1C → CC/C(=N/C)C(=O)O.CN=O: -50, 13
CC1=C(C(=O)F)CN=CO1 → C#N.C=C(C(C)=O)C(=O)F: 19, 40